Lowest calculated barriers found (gas phase, no zero-point energy; products apart; closed-shell steps only)

reaction, reaction energy, barrier (kcal/mol)
CC(=S)N1CCC1 >> C=C(S)N1CCC1  18.9 ± 0.5  59.5 ± 0.5
CC(=S)N1CCC1 >> C=CC/N=C(/C)S  5.2 ± 0.5  59.6 ± 2.1
CC(=S)N1CCC1 >> CC1=NCCCS1  -16.7 ± 0.5  68.4 ± 0.5
CC(=S)N1CCC1 >> C1=NCC1.CC=S  39.4 ± 0.5  82.7 ± 0.5
CC(=S)N1CCC1 >> CC(=S)[NH+]1C[CH-]C1  90.0 ± 0.6  93.2 ± 0.5
CCB1CCC(SC)=CO1 >> C=C/C(=C\OBCC)SC  26.2 ± 0.7  48.7 ± 0.7
CCB1CCC(SC)=CO1 >> C=C.CSC1=COBCC1  35.9 ± 0.7  50.2 ± 0.7
CCB1CCC(SC)=CO1 >> CCB1CC=C([SH+]C)[CH-]O1  77.4 ± 0.7  83.1 ± 0.7
C=C/C=C(\NO)C(=C)C >> C=C(C)C(/C=C\C)=N\O  -9.7 ± 0.6  25.8 ± 0.6
C=C/C=C(\NO)C(=C)C >> C=C(C)C(=N)/C=C\CO  -37.1 ± 0.6  46.9 ± 0.6
C=C/C=C(\NO)C(=C)C >> C=C=CC(=N)C(=C)C.O  -13.5 ± 0.6  48.3 ± 2.1
C=C/C=C(\NO)C(=C)C >> C=C=CC(NO)=C(C)C  13.9 ± 0.6  88.7 ± 0.7
C=CC(C)/C=C/NC >> C=CC(C)C/C=N/C  -3.9 ± 0.6  63.1 ± 0.6
C=CC(C)/C=C/NC >> CNC1C=C(C)CC1  -16.6 ± 0.6  64.3 ± 0.6
C=CC(C)/C=C/NC >> C#CNC.C/C=C/C  39.7 ± 0.6  73.5 ± 0.6
C=CC(C)/C=C/NC >> CNC1=CC(C)CC1  -21.2 ± 0.6  103.6 ± 0.6
FCOCC1=CN1 >> C=C1CN1.O=CF  -34.2 ± 0.5  40.2 ± 0.5
FCOCC1=CN1 >> C=C1C=N1.OCF  -6.5 ± 0.5  54.2 ± 2.1
FCOCC1=CN1 >> FCO/C=C1C=N\1.[H][H]  18.2 ± 0.5  59.5 ± 0.5
FCOCC1=CN1 >> FCOCC1=NC1  -32.9 ± 0.5  79.8 ± 2.1
FCOCC1=CN1 >> FCOCC1C=N1  -31.6 ± 0.5  90.6 ± 2.1
C[C@@H](O)N1C(=N)[C@@H]1C >> CC1N=C1N.CC=O  11.3 ± 0.6  26.0 ± 0.6
C[C@@H](O)N1C(=N)[C@@H]1C >> C/C=N\C(C)O.[C-]#[NH+]  9.2 ± 0.6  39.8 ± 0.6
C[C@@H](O)N1C(=N)[C@@H]1C >> CC1NC1=N.CC=O  16.3 ± 0.6  51.5 ± 0.6
C[C@@H](O)N1C(=N)[C@@H]1C >> C/C=N/C(C)C(=N)O  -32.2 ± 0.6  52.0 ± 0.6
C[C@@H](O)N1C(=N)[C@@H]1C >> C=CO.CC1N=C1N  20.6 ± 0.6  53.7 ± 0.6
C[C@@H](O)N1C(=N)[C@@H]1C >> CCN(C#N)C(C)O  -26.0 ± 0.6  83.0 ± 0.6
F[B-](F)(F)[NH+]1CC1Oc1ccccc1 >> O=C1C=CC=CC1C/C=[NH+]/[B-](F)(F)F  -2.3 ± 1.0  49.8 ± 1.0
F[B-](F)(F)[NH+]1CC1Oc1ccccc1 >> F[B-](F)(F)[N+]1=CC1.O=C1C=CC=CC1  58.4 ± 1.0  62.4 ± 1.0
F[B-](F)(F)[NH+]1CC1Oc1ccccc1 >> C/[N+](=C\Oc1ccccc1)[B-](F)(F)F  -16.3 ± 1.0  66.3 ± 1.0
F[B-](F)(F)[NH+]1CC1Oc1ccccc1 >> C/C(=[NH+]/[B-](F)(F)F)Oc1ccccc1  -20.2 ± 1.0  72.2 ± 1.1
F[B-](F)(F)[NH+]1CC1Oc1ccccc1 >> C/[N+](=C/Oc1ccccc1)[B-](F)(F)F  -10.4 ± 1.0  72.5 ± 1.0
F[B-](F)(F)[NH+]1CC1Oc1ccccc1 >> F[B-](F)(F)[NH+]1C2OC3=CCC=CC3C21  17.7 ± 1.0  103.4 ± 1.0
CS[C@@]1(N=N)NCC[C@@H]1C >> CS[C-]1[NH2+]CCC1C.N#N  -0.1 ± 0.7  19.8 ± 0.7